Easiest reactions found, calculated (electronic energies, gas phase; reactants and products apart)

{
  "reactant": "OC(=S)C1=C2NC2=CNO1",
  "reactions_kcal_mol": [
    {
      "product": "N=CC1=C(C(=O)C(O)=S)N1",
      "reaction_energy": -56,
      "barrier": 1,
      "error": 1,
      "type": "ring opening"
    }
  ]
}

---

{
  "reactant": "NCC(O)CP.SC=C=C1CO1",
  "reactions_kcal_mol": [
    {
      "product": "NCC(O)CP.OC=C=C=CS",
      "reaction_energy": -18,
      "barrier": 36,
      "error": 2
    }
  ]
}

---

{
  "reactant": "C=C1COCCC1=S",
  "reactions_kcal_mol": [
    {
      "product": "C1CC2=C(CO1)CS2",
      "reaction_energy": 5,
      "barrier": 32,
      "error": 1,
      "type": "ring closure (ring of 4)"
    },
    {
      "product": "C=C1COCC=C1S",
      "reaction_energy": 0,
      "barrier": 59,
      "error": 1,
      "type": "[1,3] hydrogen shift"
    },
    {
      "product": "C=CC(=S)C(=C)CO",
      "reaction_energy": 9,
      "barrier": 62,
      "error": 1
    },
    {
      "product": "C=C(C)C(=S)CC=O",
      "reaction_energy": -3,
      "barrier": 63,
      "error": 1
    },
    {
      "product": "CC12COCC=C1S2",
      "reaction_energy": 19,
      "barrier": 82,
      "error": 2
    }
  ]
}